Loss of methanethiol: 6 computed examples (electronic energies, gas phase; products apart; closed-shell steps only; machine-learned potential)

barrier, reaction energy in kJ/mol
CSC(N)(O)C(C)(C)[SiH3] → CC(C)([SiH3])C(N)=O.CS: 111 ± 3, -21 ± 3
CSC(N)(O)C(C)(C)[SiH3] → CC(C)([SiH3])C(=N)O.CS: 151 ± 3, +24 ± 3
C/C=C1\CCNC1(C)SC → C/C=C1\CCN=C1C.CS: 163 ± 3, +41 ± 3
CS[C@](C)(N)[C@]1(Cl)C[C@@H]1Br → C=C(N)[C@]1(Cl)C[C@@H]1Br.CS: 214 ± 3, +78 ± 3
CSC1(C#CO)CNC=N1 → CS.O=C=C=C1CNC=N1: 161 ± 3, -24 ± 3
CSC[C@H](C)[C@@H](C)Cl → C=C(C)C(C)Cl.CS: 322 ± 9, +91 ± 2